Calculated reactions (electronic energies, gas phase; closed-shell steps only; from a machine-learned potential)

# COCSCF
→ [CH2-][S+](F)COC: Ea = 60 ± 1 kcal/mol
→ COC.FC=S: Ea = 66 ± 1 kcal/mol
→ C=[S+][CH-]OC.F: Ea = 66 ± 1 kcal/mol
→ C=S.COCF: Ea = 66 ± 1 kcal/mol
→ CF.COC=S: Ea = 76 ± 1 kcal/mol
→ C=O.CSCF: Ea = 80 ± 1 kcal/mol
→ C.O=CSCF: Ea = 91 ± 2 kcal/mol

# CC1(N)SCOC=C1O
→ C/C(N)=C(/O)C=O.C=S: Ea = 30 ± 1 kcal/mol
→ C/C(N)=C(\O)C=O.C=S: Ea = 32 ± 1 kcal/mol
→ CC(=N)/C(O)=C\OCS: Ea = 50 ± 1 kcal/mol
→ C=C(N)/C(O)=C\OCS: Ea = 54 ± 1 kcal/mol
→ CC(=N)C1(O)COCS1: Ea = 59 ± 1 kcal/mol
→ CC1(N)SCOCC1=O: Ea = 65 ± 1 kcal/mol
→ C=C1SCOC=C1O.N: Ea = 77 ± 1 kcal/mol

# C=C[SiH2]CC(C)CC
→ CCC(C)C[SiH]1CC1: Ea = 71 ± 2 kcal/mol
→ C[C@H]1CC[SiH2]C[C@@H]1C: Ea = 92 ± 1 kcal/mol
→ CCC1(C)CC[SiH2]C1: Ea = 92 ± 1 kcal/mol
→ C.C=C[SiH2]/C=C/CC: Ea = 95 ± 2 kcal/mol
→ CCC1CCC[SiH2]C1: Ea = 111 ± 1 kcal/mol